Loss of ethylene: 10 computed examples (gas phase, no zero-point energy; products apart; closed-shell steps only; machine-learned potential)

(barrier, reaction energy; kcal/mol)
- CCC(C)CN(C)CC → C=C.CCC(C)CNC: 69.1 ± 0.6, +22.3 ± 0.6
- CCCCC(=C=O)C(C)=O → C=C.CCC(=C=O)C(C)=O: 96.9 ± 2.0, +25.8 ± 0.4
- C=C[N+](C)(C)[BH2-]C → C=C.CBN(C)C: 51.6 ± 0.6, -15.2 ± 0.5
- C=C([C@H](C)N)[C@@](C)(CC)N=O → C=C.C=C(/C(C)=N/O)C(C)N: 46.0 ± 0.8, +4.3 ± 0.8
- CCN(C)/C(=C\O)C(C)C → C/N=C(/CO)C(C)C.C=C: 60.3 ± 0.7, +16.0 ± 0.7
- C=C[C@](N)(O)[C@@H](C)O → C=C.CC(O)C(N)=O: 75.5 ± 0.6, -0.7 ± 0.6
- CCC(C)/C(C)=C/[SiH2]C → C/C=C(\C)C[SiH2]C.C=C: 58.8 ± 0.6, +26.5 ± 0.6
- CCC(=C=O)CC(C)(C)O → C=C.CC(C)(O)CC#CO: 69.2 ± 0.4, +53.5 ± 0.4
- C#CPC(=O)C(C)CC → C#CP/C(O)=C/C.C=C: 60.7 ± 0.6, +34.2 ± 0.6
- CCOC(=S)/N=C\Cl → C=C.OC(=S)/N=C\Cl: 65.9 ± 0.6, +19.2 ± 0.6